Ring closure (ring of 5): 4 computed examples (electronic energies, gas phase; closed-shell steps only)

(barrier, reaction energy; kcal/mol)
CN=C=C(C)/C=N\N → C/N=C1\[NH2+][N-]C=C1C: 11.0 ± 0.6, 2.5 ± 0.6
CSSC#CC(=S)N=S → CSSC1=C=C([S-])N=[S+]1: 18.7 ± 2.3, -2.2 ± 2.3
C=CNC#CC(=C)[SiH3] → C=C([SiH3])C1=[C-][NH+]=CC1: 41.0 ± 0.6, 10.8 ± 0.6
C=C=C1CP(O)C(CC)=C=N1 → C=C1C2=N[C]C1(CC)P(O)C2: 56.4 ± 2.1, 29.2 ± 2.2